Computed reactions and their energies (gas phase, no zero-point energy; relative to separate molecules; ±3 kJ/mol)

reaction, reaction energy (kJ/mol)
N#N.O=C1CB/C1=C/S -> O=C1CBN=N/C1=C/S | 107